[R]CN=C=N with water (addition): computed barriers against R (electronic energies, gas phase; relative to separate molecules; lowest routes found; machine-learned potential, ±0.6 kcal/mol)

R = methoxymethyl: COCCN=C=N.O → COCC/N=C(/N)O

| R | barrier (kcal/mol) | reaction energy (kcal/mol) |
|---|---|---|
| acetamido | 38.6 | -29.4 |
| formyl | 40.3 | -23.7 |
| 2-hydroxyethyl | 39.7 | -19.5 |
| vinyl | 38.5 | -22.2 |
| carbamoyl | 38.2 | -26.0 |
| cyanomethyl | 39.8 | -21.5 |
| cyclobutyl | 38.3 | -20.1 |
| isopropenyl | 38.0 | -22.1 |
| hydroxymethyl | 40.6 | -24.1 |
| H | 38.1 | -20.6 |
| methoxymethyl | 39.5 | -19.7 |